Computed reactions and their energies (electronic energies, gas phase; relative to separate molecules; ±0.03 eV)

C#CC[Si](C)(C)Cl.O=CO
  C=C(C[Si](C)(C)Cl)OC=O   ΔE -1.12 eV
  C[Si](C)(Cl)C=C=CC(O)O   ΔE -0.14 eV
  C[Si](C)(Cl)C/C=C/OC=O   ΔE -1.07 eV
  C=C(COC=O)[Si](C)(C)Cl   ΔE -1.02 eV
  C#CCC(O)O[Si](C)(C)Cl   ΔE -1.09 eV